Calculated reaction energies (gas phase, electronic energies; products apart; closed-shell steps only; ±3 kJ/mol)

NC1CCN1
- N=CCCN: energy change -41 kJ/mol
- C=C.N=CN: energy change +20 kJ/mol  (retro-[2+2] cycloaddition)
- C=CN.C=N: energy change +65 kJ/mol  (retro-[2+2] cycloaddition)
- C1=CNC1.N: energy change +106 kJ/mol  (loss of ammonia)

C=C(CC)C(C)(Cl)CC
- C=C(CC)C(=C)CC.Cl: energy change +75 kJ/mol  (loss of hydrogen chloride)
- C=C(CC)/C(C)=C/C.Cl: energy change +69 kJ/mol  (loss of hydrogen chloride)
- C=C.CC/C(C)=C(/C)Cl: energy change +107 kJ/mol  (loss of ethylene)
- CC[C@]1(C)CC[C@@]1(C)Cl: energy change +4 kJ/mol
- CC[C@](C)(Cl)[C@@H]1C[C@H]1C: energy change +18 kJ/mol

C=C1CCCC1(C)CF
- C[C@]12CCC[C@@]1(C)[C@H]2F: energy change +35 kJ/mol
- C[C@]12CCC[C@@]1(CF)C2: energy change +15 kJ/mol
- C[C@@]1(CF)[C@@H]2CC[C@@]21C: energy change +119 kJ/mol

COC1=C(O)NCC1
- COC1=C([O-])[NH2+]CC1: energy change +68 kJ/mol  ([1,3] hydrogen shift)
- COC1(C(=N)O)CC1: energy change -5 kJ/mol  ([1,3] shift of a group)
- CO[C@]12CCN1[C@H]2O: energy change +124 kJ/mol
- COC1=C([OH2+])[N-]CC1: energy change +329 kJ/mol  ([1,3] hydrogen shift)

CC1=NOC(C)C=C1O
- C/C=C\C(O)=C(\C)N=O: energy change +80 kJ/mol  (ring opening)
- CC1=CC(O)=C(C)NO1: energy change +40 kJ/mol  ([1,5] hydrogen shift)
- CC1=C[C@]2(O)[C@@H](C)N2O1: energy change +69 kJ/mol
- CC1=NOC(C)CC1=O: energy change -44 kJ/mol  ([1,3] hydrogen shift)
- C=C1NOC(C)C=C1O: energy change +45 kJ/mol  ([1,3] hydrogen shift)
- C=C/C=C(/O)C(C)N=O: energy change +116 kJ/mol

C[SiH2]OC1(C(=O)F)CC1
- C[SiH](F)OC1(C=O)CC1: energy change -167 kJ/mol
- C[SiH2]OC1(F)CCC1=O: energy change +23 kJ/mol
- C/C=C(/O[SiH2]C)C(=O)F: energy change -31 kJ/mol
- C[SiH2]CCC(=O)C(=O)F: energy change +47 kJ/mol
- C=CC(O[SiH2]C)C(=O)F: energy change -6 kJ/mol
- C[SiH2]O[C@]12C[C@H]1[C@]2(O)F: energy change +180 kJ/mol
- C[SiH2]OC(=O)C1(F)CC1: energy change -12 kJ/mol